Calculated relative energies of isomers, kcal/mol (electronic energies, gas phase; best shapes found)

N/C=C1/CCC(=O)C1P(N)O  0.0
N=C[C@@H]1CCC(=O)[C@@H]1P(N)O  1.0 ± 0.8
N/C=C1/CCC(O)=C1P(N)O  7.7 ± 0.8

---

CCC1CCNC1=O  0.0
O=C1CCCCCN1  1.9 ± 0.6
O[C@@]12CC[C@@H]1CCN2  29.9 ± 0.6
NCCC1CCC1=O  34.1 ± 0.6

---

C/C=C1/CCC(NC=O)C1  0.0
C/C=C1/CC[C@@H]2NCO[C@H]12  17.2 ± 0.7
C=N[C@@H]1C=C([C@H](C)O)CC1  25.4 ± 0.7
C[C@@H]1OCN[C@@H]2C=C1CC2  46.2 ± 0.7

---

CC(=O)OOC(C)O  0.0
CC(=O)OC(C)OO  0.4 ± 0.3
C=C(O)OC(C)OO  29.1 ± 0.3

---

CN1CPN=C1P  0.0
C/N=C(\P)N1CP1  25.6 ± 0.5
C=[PH]=N/C(P)=N/C  35.0 ± 0.5
CN/C(P)=[N+]1/C[P-]1  42.3 ± 0.5

---

CCC/C=N/NC  0.0
CC/C=C/NNC  9.8 ± 0.5
CC/C=C\NNC  10.5 ± 0.5

---

CC(C)(CF)C1=CCCC1  0.0
C=C/C=C(/C)C(C)(C)CF  19.0 ± 0.7
C=CCC(=C)C(C)(C)CF  20.5 ± 0.7
CC(C)(CF)[C@@]12CC[C@@H]1C2  29.1 ± 0.7

---

CC/C(=N\C)C(C)Br  0.0
C/C=C(/CN)C(C)Br  1.5 ± 0.6
CC/C(=N/C)C(C)Br  2.3 ± 0.6
CC/C(CN)=C(/C)Br  2.3 ± 0.6
CC[C@@]1([C@H](C)Br)CN1  10.0 ± 0.6
[CH2-]/[NH+]=C(/CC)C(C)Br  27.1 ± 0.6
[CH2-]/[NH+]=C(\CC)C(C)Br  27.4 ± 0.6

---

C[C@@H]1CCCC[C@H]1C  0.0
CC1CCCC1(C)C  4.3 ± 0.3
CC1C[C@@H](C)[C@H](C)C1  4.4 ± 0.3
C=CCC(C)C(C)C  22.7 ± 0.3

---

CC(=O)C#CCP  0.0
C/C(O)=C/C1=[PH]=C1  1.4 ± 0.5
CC(O)=C=CC=P  7.3 ± 0.5
C=C(O)C#CCP  10.3 ± 0.5
CC(O)C#CC=P  11.9 ± 0.5
CC(O)=C=C=CP  14.2 ± 0.5
CC(O)=C=C1CP1  15.4 ± 0.5